Loss of methane: 10 computed examples (electronic energies, gas phase; products apart, ions in contact; closed-shell steps only)

(barrier, reaction energy; kJ/mol)
CS/C(Cl)=C\O | C.O=CC(=S)Cl | 268 ± 2 | 53 ± 2
CN(C)CC(=O)C[O-] | C.C=N/C=C(/[O-])CO | 230 ± 3 | -62 ± 2
CCNCC(C)(Br)CN | C.C=NCC(C)(Br)CN | 372 ± 9 | 72 ± 3
C[C@@]1(O)CC[C@](Cl)(N=C=O)O1 | C.O=C=NC1(Cl)CCC(=O)O1 | 370 ± 3 | 15 ± 3
CN(CN)C(C)(C)S | C.CC(=S)N(C)CN | 351 ± 9 | -7 ± 2
CCNC(C)(C)NO | C.CCN/C(C)=N\O | 367 ± 9 | -9 ± 2
CCC[C@@H]1N[C@](C)(F)CCO1 | C.CCCC1N=C(F)CCO1 | 433 ± 3 | 54 ± 3
C=C=C(CNCC)ON | C.C=C=C(CN=C)ON | 373 ± 9 | 75 ± 3
C[C@@H]1C(O)=C(F)C[C@H]1N | C.NC1C=C(O)C(F)=C1 | 349 ± 9 | 87 ± 3
CC1=C(S)NCC(Cl)P1C | C.CC1=PC(Cl)CN=C1S | 296 ± 3 | 79 ± 3